Isomers by computed energy, kcal/mol (electronic energies, gas phase; best shapes found; ±0.6 kcal/mol)

C=CC[SiH2]S(C)(=O)=O  0.0
C=S1(=O)OCCC[SiH2]1  33.3
C=S1(=O)OC(C)C[SiH2]1  34.3
C=CC[SiH]=S(C)(=O)O  34.3
C=CC[SiH2]S(=C)(=O)O  43.5
C=CCOS(C)(=O)=[SiH2]  49.5
CS12(=O)OCC1C[SiH2]2  54.7

C=CC[SiH2]C  0.0
C[SiH2]C1CC1  6.2
CC/C=[SiH]/C  19.9

C[SiH2]Cc1ccccc1  0.0
C1=CC2C[SiH2]CC2=CC1  22.9
C[SiH2]C=C1C=CCC=C1  27.9

C[SiH](O)CCl  0.0
C[SiH](Cl)CO  8.4
O[SiH2]CCCl  10.5
OC[SiH2]CCl  52.5